Reactions found by calculation (electronic energies, gas phase; products apart; from a machine-learned potential, ±0.6 kcal/mol)

C/C(=C1/[NH:2][CH:3]1CO)[OH:1] → CC(/C([NH2:2])=[CH:3]\CO)=[O:1] (rearrangement): broken O1-H4, N2-C3; formed N2-H4; energy change -35.5 kcal/mol, barrier 29.8 kcal/mol

C/[C:1](O)=C1/[NH:2][CH:3]1CO → C[C@:1]1(O)C(=[NH:2])[C@H:3]1CO ([1,3] shift of a group): broken N2-C3; formed C1-C3; energy change -2.3 kcal/mol, barrier 34.7 kcal/mol

C/C([O:1][CH2:2][OH:3])=[C:4]1\CC[SiH2]N1C → CC(=[O:1])[CH:4]1CC[SiH2]N1C.[CH2:2]=[O:3] (loss of formaldehyde): broken O1-C2, O3-H5; formed C4-H5; energy change 6.9 kcal/mol, barrier 37.2 kcal/mol

CN1[SiH2]CC/[C:4]1=[C:1](\C)[O:2][CH2:3]O → CN1[SiH2]CC[C@@:4]12[C@@:1](C)([CH2:3]O)[O:2]2 (rearrangement): broken O2-C3; formed C1-C3, O2-C4; energy change 4.9 kcal/mol, barrier 65.4 kcal/mol

C=CC(N)C(C(F)=[CH2:2])=[CH2:1] → C=CC(N)C1=C(F)[CH2:2][CH2:1]1 (ring closure (ring of 4)): formed C1-C2; energy change 8.2 kcal/mol, barrier 45.1 kcal/mol

C=C[CH:1]([NH2:2])[C:3](=C)C(F)=[CH2:4] → C=C[CH:1]=[NH:2].C=[C:3]=C(F)[CH3:4] (fragmentation): broken C1-C3, N2-H5; formed C4-H5; energy change 32.6 kcal/mol, barrier 62.4 kcal/mol

C=C[CH:1]([NH2:2])[C:3](=C)C(=C)F → C=C(F)[CH:3]=C.C=C[CH:1]=[NH:2] (fragmentation): broken C1-C3, N2-H4; formed C3-H4; energy change 15.8 kcal/mol, barrier 104.4 kcal/mol